Easiest reactions found, calculated (electronic energies, gas phase; reactants and products apart; ±2 kJ/mol)

Reactions of C=CCC#CO.OCC1C=NC1

| product | barrier (kJ/mol) | reaction energy (kJ/mol) | kind |
|---|---|---|---|
| C=CC/C(=C\O)[C@H]1N=C[C@H]1CO | 157 | -207 | addition |

Reactions of CC(=O)SCB(O)O

| product | barrier (kJ/mol) | reaction energy (kJ/mol) | kind |
|---|---|---|---|
| CC1(O)OB(O)CS1 | 153 | +26 |  |
| CC(=O)OB(O)CS | 262 | +13 |  |
| CC(=S)OCB(O)O | 267 | +65 | [1,3] shift of a group |
| C=C=O.OB(O)CS | 310 | +150 | loss of ketene |
| C=C(O)SCB(O)O | 319 | +101 | [1,3] hydrogen shift |

Reactions of CBC.Sc1ccc[nH]1

| product | barrier (kJ/mol) | reaction energy (kJ/mol) | kind |
|---|---|---|---|
| CB(C)C1CC=C(S)N1 | 65 | -30 | addition |
| CB(C)C1C=C(S)NC1 | 68 | -35 | addition |
| CB(C)n1cccc1S.[H][H] | 90 | -77 |  |
| CB(C)[C@H]1C=C[C@H](S)N1 | 140 | -18 | addition |
| CBC[C@H]1C=C[C@H](S)N1 | 227 | +20 | addition |

Reactions of C[C@]1(CCl)C[C@H]1N

| product | barrier (kJ/mol) | reaction energy (kJ/mol) | kind |
|---|---|---|---|
| C=C(C)CC=N.Cl | 126 | +37 | loss of hydrogen chloride |
| C[C@]1(Cl)CC[C@H]1N | 223 | -20 |  |
| C=C(CCl)CCN | 272 | -5 |  |